Calculated relative energies of isomers, kJ/mol (gas phase, no zero-point energy; best shapes found; ±2 kJ/mol)

C=CC(=O)C(=N)F  0
[O-]C1=CC[NH+]=C1F  76
O=C1[C@@H](F)N2C[C@H]12  129